[R]C1COCO1: computed barriers against R (gas phase, electronic energies; closed-shell steps only; lowest routes found; machine-learned potential)

R = methyl: CC1COCO1 → C=C(C)OCO

barrier, reaction energy (kcal/mol)
R = dihydroxyboryl, 75.2 ± 0.6, 1.5 ± 0.6
R = trimethylsilyl, 75.3 ± 0.6, 2.1 ± 0.6
R = silyl, 76.5 ± 0.4, 1.3 ± 0.4
R = dimethylphosphino, 78.6 ± 0.6, 3.8 ± 0.6
R = formyl, 80.8 ± 0.3, 2.0 ± 0.3
R = isopropenyl, 80.8 ± 0.3, 1.8 ± 0.3
R = acetyl, 80.8 ± 0.3, 3.1 ± 0.3
R = carbamoyl, 82.0 ± 0.6, 5.1 ± 0.6
R = tert-butyl, 82.2 ± 0.4, 4.4 ± 0.4
R = methyl, 82.5 ± 0.2, 3.2 ± 0.2
R = methoxycarbonyl, 82.5 ± 0.4, 3.5 ± 0.4
R = ethyl, 82.5 ± 0.3, 3.6 ± 0.3
R = isopropyl, 82.6 ± 0.3, 4.3 ± 0.3
R = 4-pyridyl, 82.9 ± 0.8, 2.1 ± 0.8
R = 2-furyl, 82.9 ± 0.4, 1.2 ± 0.4
R = propynyl, 83.1 ± 0.3, 2.9 ± 0.3
R = 4-methylphenyl, 83.1 ± 0.5, 2.6 ± 0.5
R = carboxy, 83.1 ± 0.3, 4.0 ± 0.3
R = phenyl, 83.2 ± 0.4, 2.8 ± 0.4
R = 4-chlorophenyl, 83.2 ± 0.8, 2.7 ± 0.8
R = ethynyl, 83.5 ± 0.3, 2.1 ± 0.3
R = 4-fluorophenyl, 83.5 ± 0.8, 2.7 ± 0.8
R = allyl, 83.5 ± 0.3, 4.4 ± 0.3
R = benzyl, 83.7 ± 0.5, 4.7 ± 0.5
R = carboxymethyl, 84.1 ± 0.4, 6.0 ± 0.4
R = methylthio, 84.4 ± 0.5, 6.7 ± 0.5
R = cyano, 84.6 ± 0.5, 2.6 ± 0.5
R = 2-oxopropyl, 84.6 ± 0.4, 5.0 ± 0.4
R = propargyl, 85.0 ± 0.3, 4.9 ± 0.3
R = chloromethyl, 85.2 ± 0.5, 6.6 ± 0.5
R = fluoromethyl, 85.7 ± 0.5, 5.5 ± 0.5
R = cyanomethyl, 86.5 ± 0.6, 5.9 ± 0.6
R = hydroxymethyl, 86.8 ± 0.3, 6.6 ± 0.3
R = amino, 86.8 ± 0.4, 3.5 ± 0.4
R = dimethylamino, 87.4 ± 0.6, 3.8 ± 0.6
R = methylsulfonyl, 88.4 ± 0.6, 8.4 ± 0.6
R = phenoxy, 92.3 ± 0.5, 9.1 ± 0.5